C=C=O with 6 partners: lowest computed barriers found (gas phase, electronic energies; relative to separate molecules; ±0.5 kcal/mol)

| partner | products | barrier (kcal/mol) | reaction energy (kcal/mol) |
|---|---|---|---|
| phosphaethene | O=C1CPC1 | 17 | -36 |
| formonitrile oxide | O=C=C/C=N\O | 19 | -38 |
| methyl vinyl ether | COC1CC(=O)C1 | 20 | -22 |
| hydrazine | C=C(O)NN | 24 | -19 |
| imidazole | C=C1O[C@H]2C=N[C@@H]1N2 | 28 | 13 |
| methanol | C=C(O)OC | 31 | -15 |